Calculated relative energies of isomers, kcal/mol (gas phase, no zero-point energy; best shapes found; from a machine-learned potential, ±0.5 kcal/mol)

[SiH3]C1C=COCC1 < [SiH3]/C=C1\CCOC1 < [SiH3][C@H]1[C@@H]2CCO[C@H]12 < [SiH2]=CC1CCCO1 < [SiH2]=CC1CCOC1 < OCCC1C=C1[SiH3]
0.0, 5.4, 14.3, 23.3, 26.0, 40.9

CC1=CC(C)PC1 < C=C/C=C(\C)PC < CC[C@H]1P2C[C@@]12C < C/C=C/C1(C)CP1 < C=C/C=C(\C)CP
0.0, 18.0, 19.0, 19.6, 21.2

C=CC(=S)C(C)O < C=C(O)/C(S)=C\C < C/C=C(S)\C=C\O < C=C[C@]1(S)C[C@H]1O < C[C@H]1S[C@]12C[C@H]2O < C=CC(=S)C[CH-][OH2+]
0.0, 1.1, 1.9, 16.7, 18.3, 83.7

CC1CC(C(F)F)=NO1 < C=CC/C(=N\O)C(F)F < C[C@H]1C[C@]1(N=O)C(F)F < C=CCC(NO)=C(F)F
0.0, 14.6, 32.5, 35.5

CC(=O)C1=NOC(C)C1 < CC(=O)C1=NOCCC1 < C=CC/C(=N\O)C(C)=O < C=C1OCCC/C1=N\O < CC(=O)[C@]1(N=O)C[C@H]1C < C=CCC1=[N+]([O-])C1(C)O
0.0, 5.0, 15.3, 18.9, 33.8, 67.8

CC1=NNCC1 < CC1CCN=N1 < C=C1CCNN1 < C/C=C(/C)N=N < CC1=[NH+][N-]CC1 < C=[NH+][N-]C(=C)C < CC1=CC[NH2+][N-]1
0.0, 3.9, 14.6, 17.8, 26.8, 38.3, 39.1

S=C1CCNN1 < SC1=NNCC1 < CCNN=C=S < C/C=C(/S)N=N < C=[NH+][N-]C(=C)S < SC1=CC[NH2+][N-]1
0.0, 3.4, 13.2, 20.3, 41.1, 42.4

S=c1nccco1 < S=C1NC=C=CO1 < SC1=NC=C=CO1
0.0, 41.9, 49.9

CC(C)(C)C1=NOCCC1 < C=CC/C(=N\O)C(C)(C)C < C[C@H]1C[C@]1(N=O)C(C)(C)C
0.0, 8.7, 28.9

CCOC1=C(O)CCCN1 < C=N/C(OCC)=C(/O)CC < CCO[C@]12NC[C@H]1C[C@H]2O
0.0, 11.8, 27.8